Hydrogen transfer between molecules, calculated barrier and reaction energy (gas phase, electronic energies; relative to the pair in contact; products in contact)

barrier, reaction energy in kcal/mol
Clc1ccc(-c2ccco2)cc1.[NH4+] | Clc1ccc(C2=[O+]CC=C2)cc1.N | 14.1 ± 0.9 | 4.0 ± 0.9
C=CCc1ccco1.C=[NH2+] | C=CCC1=[O+]CC=C1.C=N | 20.1 ± 0.7 | 13.3 ± 0.7
CC(=O)OC=O.[CH2-]C#N | C=C([O-])OC=O.CC#N | 5.5 ± 0.6 | -18.1 ± 0.6
[NH4+].c1ccoc1 | C1=CC[O+]=C1.N | 17.7 ± 0.4 | 14.8 ± 0.4
C=C[O-].CC(=O)c1ccco1 | C=C([O-])c1ccco1.C=CO | 11.6 ± 0.4 | 7.0 ± 0.4
COCc1ccco1.[OH-] | CO[CH-]c1ccco1.O | 13.1 ± 0.4 | 8.3 ± 0.4
O=Cc1ccc(Cl)cc1.[OH-] | O.O=Cc1[c-]cc(Cl)cc1 | 4.5 ± 0.7 | 0.7 ± 0.7
Fc1ccc(-c2ccco2)cc1.[OH-] | Fc1c[c-]c(-c2ccco2)cc1.O | 13.3 ± 0.9 | 9.7 ± 0.9
COCC=O.[OH-] | COC[C-]=O.O | 8.0 ± 0.2 | 5.3 ± 0.3
FC(F)(F)c1ccco1.[OH-] | FC(F)(F)c1cc[c-]o1.O | 0.3 ± 0.7 | -5.6 ± 0.7
O=Cc1ccccc1.[OH-] | O.[O-]/C=C1/C=C=CC=C1 | 8.9 ± 0.4 | 6.9 ± 0.5
C=C[O-].NCC=O | C=CO.N/C=C\[O-] | 10.0 ± 0.5 | 7.2 ± 0.5
COc1ccco1.[OH-] | COc1cc[c-]o1.O | 8.3 ± 0.3 | 4.5 ± 0.3
FC(F)c1ccco1.[OH-] | FC(F)c1cc[c-]o1.O | 6.8 ± 0.6 | 1.3 ± 0.6
CC(=O)C=O.[N-]=[N+]=[N-] | C=C([O-])C=O.[N-]=[N+]=N | 19.5 ± 0.6 | 18.1 ± 0.6
N#Cc1ccc(C=O)cc1.[O-]O | N#CC1=C=C/C(=C\[O-])C=C1.OO | 11.9 ± 0.8 | 10.7 ± 0.9
CC#Cc1ccco1.[BH4-] | B.C/[C-]=C/c1ccco1 | 21.8 ± 0.6 | 21.5 ± 0.6
C=C(C)c1ccco1.C[O-] | C=C(C)c1[c-]cco1.CO | 5.9 ± 0.4 | 5.1 ± 0.4
N#CCc1ccco1.[OH3+] | N#CCC1=[O+]CC=C1.O | 9.8 ± 0.6 | -2.4 ± 0.6
[OH-].c1ccoc1 | O.[c-]1ccoc1 | 5.1 ± 0.3 | 2.5 ± 0.3
FC(F)c1ccco1.[OH-] | F[C-](F)c1ccco1.O | 8.8 ± 0.6 | 5.8 ± 0.7
CC(=O)c1ccco1.C[S-] | C=C([O-])c1ccco1.CS | 9.6 ± 0.7 | 5.7 ± 0.7
NCC=O.[C-]#N | C#N.N/C=C\[O-] | 14.5 ± 0.4 | 3.1 ± 0.4
C[O-].c1ccc(-c2ccco2)cc1 | CO.[c-]1ccoc1-c1ccccc1 | 6.1 ± 0.5 | 4.9 ± 0.5
[OH-].c1ccc(Cc2ccco2)cc1 | O.[c-]1ccoc1Cc1ccccc1 | 9.3 ± 0.5 | 7.5 ± 0.5